Computed reactant, transition state and product (gas phase, electronic energies; from a machine-learned potential, ±6 kJ/mol)

O/N=C(/C(S)S)N1NO1 → N=[N+]([O-])/C(=N\O)C(S)S (ring opening)

Start (Å)
O 1.967 -1.760 0.187
N 1.049 -1.254 -0.731
C 0.219 -0.463 -0.173
C -0.836 0.161 -1.030
S -2.463 -0.098 -0.249
S -0.483 1.884 -1.478
N 0.196 -0.313 1.252
N 1.279 0.525 1.685
O -0.082 1.049 1.638
H 2.514 -2.327 -0.363
H -0.802 -0.367 -1.980
H -3.125 0.636 -1.149
H -0.586 2.378 -0.240
H 1.390 0.260 2.667

Saddle point (Å), 111 kJ/mol above the start
O 1.942 -1.857 0.247
N 1.025 -1.395 -0.693
C 0.252 -0.497 -0.220
C -0.800 0.072 -1.112
S -2.445 -0.219 -0.371
S -0.461 1.793 -1.551
N 0.298 -0.104 1.145
N 1.361 0.581 1.559
O -0.512 1.007 1.507
H 2.402 -2.544 -0.241
H -0.741 -0.477 -2.049
H -2.863 1.045 -0.471
H -0.416 2.222 -0.281
H 1.191 0.681 2.563

Product (Å), -182 kJ/mol from the start
O 1.684 -2.030 0.321
N 0.790 -1.465 -0.563
C 0.276 -0.376 -0.157
C -0.757 0.311 -0.994
S -2.428 -0.031 -0.351
S -0.396 2.076 -1.219
N 0.570 0.227 1.136
N 1.766 0.561 1.353
O -0.428 0.385 1.872
H 1.945 -2.833 -0.136
H -0.674 -0.137 -1.980
H -3.026 0.201 -1.526
H -0.845 2.443 -0.011
H 1.758 0.979 2.289

Bond lengths, start to saddle to product (Å; atoms in order): N8–O9 1.46, 1.92, 2.26